Lowest calculated barriers found (gas phase, electronic energies; relative to separate molecules; products apart, ions in contact; closed-shell steps only; machine-learned potential, ±0.4 kcal/mol)

**CN/C=C\C#CC#CCl**

| product | barrier (kcal/mol) | reaction energy (kcal/mol) |
|---|---|---|
| C/N=C/C=C=CC#CCl | 45.7 | 4.3 |

**CC=C=CNN**

| product | barrier (kcal/mol) | reaction energy (kcal/mol) |
|---|---|---|
| C/C=C/[CH-][NH+]=N | 32.6 | -5.5 |
| C/C=C/C=N/N | 49.2 | -25.9 |
| C/C=C\C=N\N | 50.0 | -24.6 |

**C1CNCN1.F/C=C1\NS1**

| product | barrier (kcal/mol) | reaction energy (kcal/mol) |
|---|---|---|
| C1C[NH2+]CN1.FC=C=N[S-] | 20.8 | -5.7 |
| FC([C-]1NS1)[NH+]1CCNC1 | 33.3 | 13.2 |

**CC[C@H](C)[C@H]1CCC1=O**

| product | barrier (kcal/mol) | reaction energy (kcal/mol) |
|---|---|---|
| C=C=O.C=CC(C)CC | 55.7 | 25.6 |